Loss of isocyanic acid, calculated (electronic energies, gas phase; products apart; closed-shell steps only; from a machine-learned potential, ±3 kJ/mol)

barrier, reaction energy in kJ/mol
- CC(F)(CC#N)OC#N → C/C(F)=C\C#N.N=C=O: 155, -29
- CC(F)(CC#N)OC#N → C=C(F)CC#N.N=C=O: 162, -8
- CC(F)(CC#N)OC#N → C/C(F)=C/C#N.N=C=O: 162, -25
- C=C=C(C=C)C(N)=O → C=CC#CC.N=C=O: 240, +64
- C=C=C(C=C)C(N)=O → C=C=C=CC.N=C=O: 296, +108
- C=C=C(C=C)C(N)=O → C=C=CC=C.N=C=O: 328, +72